Computed reactions, easiest found (gas phase, no zero-point energy; reactants and products apart; closed-shell steps only; machine-learned potential)

From C=NNCC.OC=C=C=S
→ CC/N=N/CC(S)=C=CO: barrier 58 ± 3 kJ/mol   energy change -65 ± 3 kJ/mol  (addition)


From CSN1C[C@H]2COC[C@H]21
→ CSNCC1C=COC1: barrier 319 ± 3 kJ/mol   energy change -27 ± 3 kJ/mol


From C=C(C)C1(CS)CCC1
→ C=C(C)C1(S)CCCC1: barrier 302 ± 9 kJ/mol   energy change -81 ± 3 kJ/mol
→ C=C(C)C1CCC1.C=S: barrier 332 ± 3 kJ/mol   energy change 119 ± 3 kJ/mol


From NCC#CCPC1=CCC1
→ C=C=C(CN)C1CCC1=P: barrier 113 ± 3 kJ/mol   energy change -10 ± 3 kJ/mol  ([3,3] sigmatropic shift)
→ C=CC(=C)PCC#CCN: barrier 151 ± 3 kJ/mol   energy change -37 ± 3 kJ/mol  (ring opening)
→ [NH3+]CC#C[CH-]PC1=CCC1: barrier 245 ± 3 kJ/mol   energy change 202 ± 3 kJ/mol  ([1,5] hydrogen shift)


From C/C(=N\O)C(=C1CC1)C(C)O
→ C/C(=N\O)[C@]1([C@H](C)O)[C@H]2C[C@H]21: barrier 318 ± 3 kJ/mol   energy change 57 ± 3 kJ/mol
→ CC=C=C(/C(C)=N/O)C(C)O: barrier 335 ± 3 kJ/mol   energy change -28 ± 3 kJ/mol
→ C/C(C=C1CC1)=N\O.CC=O: barrier 368 ± 3 kJ/mol   energy change 66 ± 3 kJ/mol  (loss of acetaldehyde)
→ C.C/C(=N\O)C(C=O)=C1CC1: barrier 409 ± 3 kJ/mol   energy change 50 ± 3 kJ/mol  (loss of methane)


From C/C=C(O)\N=N/CO
→ C=C/C(O)=N\NCO: barrier 127 ± 2 kJ/mol   energy change -84 ± 2 kJ/mol  ([1,5] hydrogen shift)
→ C=N/N=C(/O)C(C)O: barrier 195 ± 2 kJ/mol   energy change -111 ± 2 kJ/mol  ([1,5] shift of a group)
→ CC/C(O)=N/N=C/O: barrier 222 ± 2 kJ/mol   energy change -175 ± 2 kJ/mol  ([1,5] hydrogen shift)
→ C/C=C(/O)[N-]/[NH+]=C/O: barrier 249 ± 2 kJ/mol   energy change 30 ± 2 kJ/mol  ([1,2] hydrogen shift)